Calculated reaction energies (electronic energies, gas phase; relative to the pair in contact; products in contact; ±2 kJ/mol)

CC(C)(C)CC=O.C[O-]
1. CC(C)(C)/C=C/[O-].CO; energy change -41 kJ/mol  (hydrogen transfer between molecules)


CC#CCC=O.C[O-]
1. CO.[CH2-]C#CCC=O; energy change -20 kJ/mol  (hydrogen transfer between molecules)


C[O-].O=CCCCl
1. CO.O=[C-]CCCl; energy change 48 kJ/mol  (hydrogen transfer between molecules)


CC(=O)C(F)F.C[O-]
1. CC([O-])=C(F)F.CO; energy change 4 kJ/mol  (hydrogen transfer between molecules)
2. COC(F)F.C[C-]=O; energy change 75 kJ/mol  (substitution at carbon)